Calculated barriers (gas phase, no zero-point energy; relative to separate molecules; closed-shell steps only)

{"reactant": "CN(N)[SiH3].C[C@@H]1CN2C[C@@H]12", "reactions_kj_mol": [{"product": "CC1CCN([SiH2]N(C)N)C1", "barrier": 164, "error": 3}, {"product": "C[C@@H]1CN([SiH2]N(C)N)[C@H]1C", "barrier": 211, "error": 3}, {"product": "CC(C)C1CN1[SiH2]N(C)N", "barrier": 275, "error": 3}]}

{"reactant": "N=C/C(Cl)=C\\O.O=C1CN=C1P", "reactions_kj_mol": [{"product": "N/C=C(/Cl)C=O.O=C1CNC1=P", "barrier": 110, "error": 4}, {"product": "O/C=C(Cl)\\C=N/C1(O)CN=C1P", "barrier": 186, "error": 4, "type": "addition"}]}

{"reactant": "CN(O)SC=N", "reactions_kj_mol": [{"product": "CN=O.NC=S", "barrier": 75, "error": 2}, {"product": "C=NO.NC=S", "barrier": 166, "error": 2}, {"product": "C=NSC=N.O", "barrier": 236, "error": 9, "type": "loss of water"}]}

{"reactant": "C=CC(C)C(C)=N", "reactions_kj_mol": [{"product": "C/C=C/C.CC#N", "barrier": 182, "error": 2}, {"product": "C/C=C\\C.CC#N", "barrier": 183, "error": 2}, {"product": "C=CC(C)C(=C)N", "barrier": 284, "error": 2, "type": "[1,3] hydrogen shift"}, {"product": "C#C.C/C=C(/C)N", "barrier": 307, "error": 2, "type": "loss of acetylene"}, {"product": "C/C=C\\C.C=C=N", "barrier": 307, "error": 2}, {"product": "CC1=NCCC1C", "barrier": 371, "error": 2}, {"product": "C[C@@H]1C(=N)C[C@@H]1C", "barrier": 412, "error": 2}, {"product": "C.C=CC(C)C#N", "barrier": 414, "error": 2, "type": "loss of methane"}]}

{"reactant": "NC(=O)C=C=CCCl", "reactions_kj_mol": [{"product": "N=C(O)C=C=CCCl", "barrier": 199, "error": 2, "type": "[1,3] hydrogen shift"}, {"product": "N/C(O)=C/C#CCCl", "barrier": 208, "error": 3, "type": "[1,5] hydrogen shift"}, {"product": "C=C/C(Cl)=C/C(N)=O", "barrier": 209, "error": 2, "type": "[1,3] shift of a group"}, {"product": "C#CCCCl.N=C=O", "barrier": 254, "error": 2, "type": "loss of isocyanic acid"}, {"product": "[NH3+]/C([O-])=C\\C#CCCl", "barrier": 255, "error": 3, "type": "[1,5] hydrogen shift"}, {"product": "O=C1NC1/C=C\\CCl", "barrier": 281, "error": 9}, {"product": "C=C=CCCl.N=C=O", "barrier": 326, "error": 2, "type": "loss of isocyanic acid"}]}

{"reactant": "CC[C@@H]1O[C@H]1P(Cl)C(C)=O", "reactions_kj_mol": [{"product": "CCC(C=O)O/C(C)=P/Cl", "barrier": 170, "error": 3}, {"product": "CCC(C=O)P(Cl)C(C)=O", "barrier": 220, "error": 9}, {"product": "CC[C@@H]1OP(C(C)=O)[C@H]1Cl", "barrier": 224, "error": 3}, {"product": "CCC(=O)CP(Cl)C(C)=O", "barrier": 253, "error": 9}, {"product": "C/C=C/C(O)P(Cl)C(C)=O", "barrier": 257, "error": 3}, {"product": "C/C=C\\C(O)P(Cl)C(C)=O", "barrier": 262, "error": 3}, {"product": "CCC(O)C#P(Cl)C(C)=O", "barrier": 268, "error": 3}, {"product": "CC[C@@H](C(C)=O)[C@H]1OP1Cl", "barrier": 289, "error": 9}]}

{"reactant": "CC(=O)C(Cl)Br.O=C(F)C(=O)F", "reactions_kj_mol": [{"product": "C[C@@](F)(OC(=O)C(=O)F)[C@H](Cl)Br", "barrier": 159, "error": 4}, {"product": "CC(=O)[C@@H](Br)O[C@](F)(Cl)C(=O)F", "barrier": 269, "error": 4}, {"product": "F.O=C(F)C(=O)CC(=O)C(Cl)Br", "barrier": 308, "error": 4}, {"product": "O=C(C[C@@](O)(F)C(=O)F)[C@@H](Cl)Br", "barrier": 340, "error": 4, "type": "addition"}]}

{"reactant": "C[C@@H]1C(=O)CC[C@@H]1F", "reactions_kj_mol": [{"product": "CC1C=CCC1=O.F", "barrier": 254, "error": 2, "type": "loss of hydrogen fluoride"}, {"product": "C[C@@H]1C(O)=CC[C@@H]1F", "barrier": 322, "error": 2, "type": "[1,3] hydrogen shift"}, {"product": "CC1=C(O)CCC1F", "barrier": 328, "error": 2, "type": "[1,3] hydrogen shift"}, {"product": "C=CC(F)CCC=O", "barrier": 348, "error": 3}, {"product": "CCC(F)C(C)=C=O", "barrier": 353, "error": 2}, {"product": "CCC(F)CC=C=O", "barrier": 364, "error": 2}, {"product": "C/C=C(\\O)C/C=C/F", "barrier": 383, "error": 9}, {"product": "CF.O=C1C=CCC1", "barrier": 403, "error": 2, "type": "loss of fluoromethane"}, {"product": "CCC(=O)/C(C)=C/F", "barrier": 448, "error": 2}]}

{"reactant": "C[C@@H](N)[C@@H]([SiH2]CN)N1CCO1", "reactions_kj_mol": [{"product": "C=N[C@H]([SiH2]CN)[C@@H](C)N.C=O", "barrier": 122, "error": 9, "type": "retro-[2+2] cycloaddition"}, {"product": "C[C@@H](N)[C@@H]1OCCN1[SiH2]CN", "barrier": 148, "error": 3}]}

{"reactant": "NCC=C=CCO", "reactions_kj_mol": [{"product": "C#CCCN.C=O", "barrier": 192, "error": 2, "type": "loss of formaldehyde"}, {"product": "C#CCCO.C=N", "barrier": 222, "error": 2}, {"product": "C=C/C(O)=C/CN", "barrier": 279, "error": 2, "type": "[1,3] shift of a group"}, {"product": "C=C=CCO.C=N", "barrier": 290, "error": 3}, {"product": "C=CC#CCN.O", "barrier": 298, "error": 3, "type": "loss of water"}, {"product": "C=C=C=CCN.O", "barrier": 308, "error": 2, "type": "loss of water"}, {"product": "C=C=CCN.C=O", "barrier": 361, "error": 2, "type": "loss of formaldehyde"}]}

{"reactant": "C/C=N/C(O)Cl.N=C(O)C(=O)S", "reactions_kj_mol": [{"product": "C=CN([C@@H](O)Cl)[C@](O)(S)C(=N)O", "barrier": 146, "error": 4, "type": "addition"}, {"product": "C[C@@H](/N=C(/O)Cl)O[C@H](S)C(=N)O", "barrier": 167, "error": 4, "type": "addition"}]}

{"reactant": "CC/C(C(=O)O)=C(\\C)N", "reactions_kj_mol": [{"product": "CCC(C(C)=N)C(=O)O", "barrier": 230, "error": 3}, {"product": "CCC(=C=O)C(C)=N.O", "barrier": 272, "error": 3, "type": "loss of water"}, {"product": "C=C(N)C(CC)=C(O)O", "barrier": 312, "error": 3}, {"product": "C.C=C(N)C(=C)C(=O)O", "barrier": 360, "error": 3, "type": "loss of methane"}]}